Calculated reactions, lowest barriers found (gas phase, electronic energies; products apart)

reaction, reaction energy, barrier (kcal/mol)
C=CCO/C=C\F -> C=CCC(F)C=O | -22.2 ± 0.5 | 28.6 ± 0.5
C=CCO/C=C\F -> C=CC.O=C=CF | 16.1 ± 0.5 | 51.2 ± 0.5
C=CCO/C=C\F -> C=C=C.O=CCF | 15.7 ± 0.5 | 59.4 ± 0.5
C=CCO/C=C\COC -> C=CCC(C=O)COC | -19.3 ± 0.4 | 27.9 ± 0.4
C#CC(C=C)O/C=C/c1ccco1 -> C=CC=C=CC(C=O)c1ccco1 | -20.7 ± 0.5 | 26.5 ± 0.5
C#CC(C=C)O/C=C/c1ccco1 -> C#C/C=C/CC(C=O)c1ccco1 | -20.9 ± 0.5 | 28.5 ± 0.5
C=C[C@H](O/C=C/[C@H]1CO1)C(F)(F)F -> O=C[C@@H](C/C=C\C(F)(F)F)[C@H]1CO1 | -17.0 ± 0.9 | 34.1 ± 0.9
C=C[C@H](O/C=C/[C@H]1CO1)C(F)(F)F -> O=C[C@H](C/C=C/C(F)(F)F)[C@H]1CO1 | -19.0 ± 0.9 | 34.9 ± 0.9
C=C[C@H](O/C=C/[C@H]1CO1)C(F)(F)F -> C=CC(OC/C=C\C=O)C(F)(F)F | -20.0 ± 0.9 | 60.0 ± 2.2